Easiest reactions found, calculated (electronic energies, gas phase; ±0.6 kcal/mol)

From [O-]Cc1ccncc1

| product | barrier (kcal/mol) | reaction energy (kcal/mol) |
|---|---|---|
| OCC1=C=C[N-]C=C1 | 17.6 | 13.8 |
| OC=C1C=C[N-]C=C1 | 45.2 | 5.0 |
| [CH2-]Oc1ccncc1 | 46.6 | 33.1 |
| [O-]/C=C1/C=CN=CC1 | 50.5 | -2.4 |